Computed reactions, easiest found (gas phase, no zero-point energy; relative to separate molecules; products apart, ions in contact; closed-shell steps only; from a machine-learned potential)

{
  "reactant": "C=CC(=S)C(C)C",
  "reactions_kcal_mol": [
    {
      "product": "C/C=C1/SC1(C)C",
      "barrier": 61.4,
      "reaction_energy": 4.6,
      "error": 2.1
    },
    {
      "product": "C=CC(S)=C(C)C",
      "barrier": 62.1,
      "reaction_energy": 1.8,
      "error": 0.5,
      "type": "[1,3] hydrogen shift"
    },
    {
      "product": "C=C=C(S)C(C)C",
      "barrier": 62.1,
      "reaction_energy": 16.8,
      "error": 0.5,
      "type": "[1,3] hydrogen shift"
    },
    {
      "product": "C=CC.C=CC=S",
      "barrier": 73.6,
      "reaction_energy": 27.2,
      "error": 2.1,
      "type": "loss of propene"
    }
  ]
}

{
  "reactant": "CC(C#N)C(O)=S",
  "reactions_kcal_mol": [
    {
      "product": "CC(C#N)C(=O)S",
      "barrier": 30.0,
      "reaction_energy": -2.4,
      "error": 0.5,
      "type": "[1,3] hydrogen shift"
    },
    {
      "product": "CC=C=N.O=C=S",
      "barrier": 43.0,
      "reaction_energy": 14.2,
      "error": 0.5
    },
    {
      "product": "C/C(C#N)=C(/O)S",
      "barrier": 58.7,
      "reaction_energy": 6.7,
      "error": 0.5,
      "type": "[1,3] hydrogen shift"
    },
    {
      "product": "CCC#N.O=C=S",
      "barrier": 77.0,
      "reaction_energy": -13.2,
      "error": 0.5
    },
    {
      "product": "CC(=C=S)C#N.O",
      "barrier": 79.7,
      "reaction_energy": 27.3,
      "error": 0.5,
      "type": "loss of water"
    }
  ]
}

{
  "reactant": "CC1OC=CS1.CPC(C)S",
  "reactions_kcal_mol": [
    {
      "product": "CP[C@@H](C)S[C@@H]1CS[C@H](C)O1",
      "barrier": 38.4,
      "reaction_energy": -22.1,
      "error": 0.9,
      "type": "addition"
    },
    {
      "product": "CP[C@@H](C)S[C@H]1CS[C@H](C)O1",
      "barrier": 42.9,
      "reaction_energy": -22.7,
      "error": 0.8,
      "type": "addition"
    }
  ]
}

{
  "reactant": "C[C@@H]1[C@H]2C[C@@]12C(Cl)(Cl)Br",
  "reactions_kcal_mol": [
    {
      "product": "CC1=CC/C1=C(/Cl)Br.Cl",
      "barrier": 45.6,
      "reaction_energy": -9.6,
      "error": 0.7,
      "type": "loss of hydrogen chloride"
    }
  ]
}

{
  "reactant": "CC(C)(O)C(C)(C)S",
  "reactions_kcal_mol": [
    {
      "product": "C=C(C)C(C)(C)O.S",
      "barrier": 59.0,
      "reaction_energy": 23.1,
      "error": 0.6,
      "type": "loss of hydrogen sulfide"
    },
    {
      "product": "CC(=O)C(C)(C)C.S",
      "barrier": 70.9,
      "reaction_energy": 8.5,
      "error": 0.6,
      "type": "loss of hydrogen sulfide"
    },
    {
      "product": "C=C(C)C(C)(C)S.O",
      "barrier": 71.6,
      "reaction_energy": 15.9,
      "error": 0.6,
      "type": "loss of water"
    },
    {
      "product": "CC(C)=S.CC(C)O",
      "barrier": 74.2,
      "reaction_energy": 21.2,
      "error": 0.6
    },
    {
      "product": "CC(CS)C(C)(C)O",
      "barrier": 79.4,
      "reaction_energy": 2.3,
      "error": 0.6
    },
    {
      "product": "CC(C)=C(C)C.OS",
      "barrier": 85.7,
      "reaction_energy": 38.8,
      "error": 0.6
    },
    {
      "product": "CC(C)=O.CC(C)S",
      "barrier": 86.2,
      "reaction_energy": 11.0,
      "error": 0.6,
      "type": "loss of acetone"
    },
    {
      "product": "C.CC(=O)C(C)(C)S",
      "barrier": 86.9,
      "reaction_energy": 7.6,
      "error": 0.6,
      "type": "loss of methane"
    }
  ]
}

{
  "reactant": "C=C/N=C\\N(C)C(=O)F",
  "reactions_kcal_mol": [
    {
      "product": "C/N=C/N=C\\CC(=O)F",
      "barrier": 30.3,
      "reaction_energy": 3.3,
      "error": 0.6,
      "type": "[1,5] shift of a group"
    },
    {
      "product": "CC/C=N\\C=N\\C(=O)F",
      "barrier": 82.3,
      "reaction_energy": -3.6,
      "error": 0.7,
      "type": "[1,5] shift of a group"
    }
  ]
}

{
  "reactant": "CC(C)=C(C)C(C)(N)Cl",
  "reactions_kcal_mol": [
    {
      "product": "CC(=[NH2+])C(C)=C(C)C.[Cl-]",
      "barrier": 16.5,
      "reaction_energy": 2.0,
      "error": 0.7,
      "type": "dissociation"
    },
    {
      "product": "C=C(C)/C(C)=C(\\C)Cl.N",
      "barrier": 60.9,
      "reaction_energy": 14.1,
      "error": 0.6,
      "type": "loss of ammonia"
    },
    {
      "product": "C=C(N)C(C)(Cl)C(C)C",
      "barrier": 81.6,
      "reaction_energy": -4.4,
      "error": 2.1
    }
  ]
}

{
  "reactant": "CN1[C@@H]2C[C@H](N)CN1CCN2",
  "reactions_kcal_mol": [
    {
      "product": "CC(N)CN1CCN=CN1C",
      "barrier": 85.3,
      "reaction_energy": 1.6,
      "error": 0.8
    }
  ]
}